Lowest calculated barriers found (electronic energies, gas phase; products apart; ±0.6 kcal/mol)

reaction, barrier, reaction energy (kcal/mol)
CC[C@@H](O)[C@H]1C=C1Cl>>CCC=O.ClC1C=C1,45.5,10.1
CC[C@@H](O)[C@H]1C=C1Cl>>CCC=O.ClC1=CC1,88.1,15.5
CC[C@@H](O)[C@H]1C=C1Cl>>CC.O=CC1C=C1Cl,92.3,12.2